Isomers, calculated energies in kcal/mol (electronic energies, gas phase; best shapes found; machine-learned potential)

SC1CSCN1  0
SN1CCSC1  9 ± 1
CCSCN=S  33 ± 2
CC[N+](=S)C[S-]  44 ± 2
[CH2-][S+]1CCNS1  44 ± 1

---

O=CCC(Cl)(Cl)C#CBr  0
C=COC(Br)=C=C(Cl)Cl  11 ± 1
ClC(Cl)=C1CC=[O+][C-]1Br  16 ± 2

---

CC1(C)CCCNC1F  0
C=CCC(C)(C)C(N)F  16 ± 1
CC(C)CCC/N=C\F  19 ± 1
CC(C)CCC/N=C/F  19 ± 1
C=NC(F)C(C)(C)CC  20 ± 1

---

C=CC(=O)C(C)Br  0
C=C/C(=C/Br)OC  25 ± 1
COC1=CCC1Br  27 ± 1
C=C[C-](CBr)[O+]=C  61 ± 1

---

CC1=C(S)CSNN1  0
CC1NNSCC1=S  3 ± 1
C/C=C(\S)CSN=N  11 ± 1
CC(NN)C(=S)C=S  13 ± 1
C=C(S)C(C)NN=S  14 ± 1
C/C=N/NSCC=S  15 ± 1
C[C@H]1N2NSC[C@]12S  22 ± 1
C[C@H]1NN2SC[C@]12S  30 ± 1

---

CSC1=C(C)C1=O  0
COC1=C(C)C1=S  15 ± 1
C=C1C(O)=C1SC  28 ± 1

---

CO[C@H](C)C(=N)[C@@H](C)O  0
C=C[C@H](NO)[C@@H](C)OC  48 ± 1
CO[C@H](C)[C@H]1NO[C@@H]1C  51 ± 1
CO[C@H](C)[C-]1N[OH+][C@@H]1C  140 ± 1

---

CSCO[SiH3]  0
OCSC[SiH3]  20 ± 1
OSCC[SiH3]  28 ± 1

---

COC(CN)NC=O  0
CO/C(CN)=N\CO  21 ± 1
COC(CN)N1CO1  71 ± 1

---

C=C(C)/N=C(\C)C(C)ON  0
CC1=N[C@](C)([C@@H](C)ON)C1  2 ± 1
C=C(C)N1C[C@H](ON)[C@H]1C  12 ± 1
C=C([C@H](C)ON)N1C[C@@H]1C  20 ± 1